[R]C1=CC(=O)NC1=O with ammonia (addition): calculated barriers for 5 substituents R (gas phase, electronic energies; relative to separate molecules; closed-shell steps only; lowest routes found; machine-learned potential, ±0.7 kcal/mol)

R = fluoro: N.O=C1C=C(F)C(=O)N1 → NC1(F)C=C(O)NC1=O

R,barrier / kcal/mol,reaction energy / kcal/mol
fluoro,66.0,-1.9
methoxycarbonyl,72.2,+5.3
carboxymethyl,68.8,+7.9
aminomethyl,73.5,+7.3
methylthio,75.9,+9.6